Computed activation energies (gas phase, no zero-point energy; closed-shell steps only; ±1.2 kJ/mol)

CC(C)(C)[CH:3]1[CH2:1][OH+:2]1 → CC(C)(C)/[CH:3]=[O+:2]/[CH3:1] (rearrangement): broken C1–C3, O2–H4; formed C1–H4; Ea = 253 kJ/mol

CC(C)(C)[CH:3]1[CH2:1][OH+:2]1 → CC(C)(C)[CH2:3][O+:2]=[CH2:1] (rearrangement): broken C1–C3, O2–H4; formed C3–H4; Ea = 257 kJ/mol